Substituent effects on [R]C1OC1c1ccncc1, computed (gas phase, electronic energies; closed-shell steps only; lowest routes found)

R = chloromethyl: ClC[C@@H]1O[C@H]1c1ccncc1 → O=C(CCCl)c1ccncc1

R,barrier / kcal/mol,reaction energy / kcal/mol
4-aminophenyl,49.7 ± 2.3,-22.4 ± 1.1
2-oxopropyl,63.5 ± 2.2,-26.3 ± 0.9
H,64.3 ± 2.1,-28.3 ± 0.6
carbamoyl,65.1 ± 2.2,-23.9 ± 0.8
chloromethyl,68.7 ± 2.2,-24.8 ± 0.8